Computed reactions, easiest found (electronic energies, gas phase; reactants and products apart; closed-shell steps only)

reaction, barrier, reaction energy (kJ/mol)
O=C=CC1(F)CCC1 >> O=C(F)C=C1CCC1  173 ± 2  -75 ± 2
O=C=CC1(F)CCC1 >> F.O=C=CC1=CCC1  228 ± 2  61 ± 2
O=C=CC1(F)CCC1 >> F.O=C=C=C1CCC1  254 ± 2  111 ± 2
O=C=CC1(F)CCC1 >> OC1=C[C@]2(F)C[C@H]1C2  366 ± 3  43 ± 2
O=C=CC1(F)CCC1 >> OC#CC1(F)CCC1  390 ± 3  133 ± 2
CCC1=C(F)S1.F[C@@H]1O[C@H]1CCl >> CCC(=S)/C(F)=C/CCl.O=CF  148 ± 9  -299 ± 4
CCC1=C(F)S1.F[C@@H]1O[C@H]1CCl >> CCC12[C-](F)[S+]1C(F)OC2CCl  236 ± 4  -159 ± 4
C=C(CC)SC(N)=O >> CCC(C)=S.N=C=O  194 ± 2  51 ± 2
C=C(CC)SC(N)=O >> C=C(CC)SC(=N)O  207 ± 2  59 ± 2
C=C(CC)SC(N)=O >> C=C(S)CC.N=C=O  213 ± 2  71 ± 2
C=C(CC)SC(N)=O >> C#CCC.NC(O)=S  243 ± 2  155 ± 2
C=C(CC)SC(N)=O >> CCC1COC(=N)S1  381 ± 2  24 ± 2
NON(C=O)CO >> C=O.NO/N=C/O  133 ± 2  114 ± 2
NON(C=O)CO >> N=O.O/C=N\CO  135 ± 2  21 ± 2
NON(C=O)CO >> N=O.O/C=N/CO  138 ± 2  21 ± 2
NON(C=O)CO >> C=NON.O=CO  264 ± 2  31 ± 2
NON(C=O)CO >> NO/N=C/OCO  266 ± 2  55 ± 2
C=C=CCSC.O[C@@]1(S)C[C@H]1Cl >> C=C[C@H](CSC)S[C@]1(O)C[C@H]1Cl  149 ± 9  -138 ± 4
C=C=CCSC.O[C@@]1(S)C[C@H]1Cl >> C=C(CCSC)S[C@]1(O)C[C@H]1Cl  218 ± 4  -150 ± 4
CC[C@@](C)(F)[C@@H](N)S >> CC[C@@](C)(F)[C@@H]([NH3+])[S-]  127 ± 2  75 ± 2
CC[C@@](C)(F)[C@@H](N)S >> C=C(CC)C(N)S.F  251 ± 2  75 ± 2
CC[C@@](C)(F)[C@@H](N)S >> C/C=C(\C)C(N)S.F  252 ± 2  70 ± 2
CC[C@@](C)(F)[C@@H](N)S >> CCC(C)F.NC=S  332 ± 2  35 ± 2
C=C1/C(=C/C)CCN1C >> C=[N+]1CC/C(=C\C)[C-]1C  199 ± 3  79 ± 3
COC1CN1BN >> C1=NC1.COBN  198 ± 2  69 ± 2
COC1CN1BN >> COCCN=BN  229 ± 2  -12 ± 2
COC1CN1BN >> CO/C(C)=N\BN  277 ± 9  -102 ± 2
COC1CN1BN >> CN(BN)CC=O  311 ± 2  -115 ± 2
COC1CN1BN >> CO.NBN1C=C1  359 ± 2  287 ± 2
C[C@@H]1NCNC(=O)[C@H]1C >> C=N[C@@H](C)[C@H](C)C(=N)O  217 ± 3  95 ± 3
C[C@@H]1NCNC(=O)[C@H]1C >> C[C@@H]1NCOC(=N)[C@H]1C  234 ± 3  65 ± 3
C[C@@H]1NCNC(=O)[C@H]1C >> C[C@@H]1[NH2+]CN=C([O-])[C@H]1C  252 ± 3  176 ± 3
C[C@@H]1NCNC(=O)[C@H]1C >> CC1=C([O-])NC[NH2+]C1C  273 ± 3  224 ± 3
C[C@@H]1NCNC(=O)[C@H]1C >> CC1=C(O)NCNC1C  310 ± 3  89 ± 3
C[C@@H]1NCNC(=O)[C@H]1C >> C[C@H](C=O)[C@H](C)NC=N  338 ± 3  81 ± 3
C[C@@H]1NCNC(=O)[C@H]1C >> C[C@H]1[C@H](C)[C@]2(O)NCN12  387 ± 3  204 ± 3
C=C1N=NSSC1C >> C=C([N+]#N)C(C)S[S-]  87 ± 9  72 ± 9
C=C1N=NSSC1C >> C=C(/N=N\S)C(C)=S  236 ± 9  83 ± 3
C=C1N=NSSC1C >> CC1SC/C1=N\N=S  280 ± 9  95 ± 2
C=C1N=NSSC1C >> C=C1N=[NH+]CC1S[S-]  305 ± 9  51 ± 9
C=C1N=NSSC1C >> C=C/C(C)=N\N=S=S  330 ± 9  29 ± 3
C=NO[Si@@H](SC)C(=O)[C@@H](C)O >> C=NO[Si@H](O[C@H](C)C=O)SC  262 ± 3  -113 ± 3
C=NO[Si@@H](SC)C(=O)[C@@H](C)O >> C=CO.C=NO[SiH](C=O)SC  278 ± 3  141 ± 3
C=NO[Si@@H](SC)C(=O)[C@@H](C)O >> C=CC(=O)[SiH](ON=C)SC.O  296 ± 3  66 ± 3
FC1=C([SiH3])C2CC=C12 >> C=CC1=CC([SiH3])=C1F  117 ± 3  -38 ± 2
FC1=C([SiH3])C2CC=C12 >> FC1=C=CCC=C1[SiH3]  121 ± 2  -100 ± 2
FC1=C([SiH3])C2CC=C12 >> FC1=C2C=C[C@@H]2[C@H]1[SiH3]  165 ± 2  10 ± 2
FC1=C([SiH3])C2CC=C12 >> FC1=C2CCC2C1=[SiH2]  184 ± 2  26 ± 2
FC1=C([SiH3])C2CC=C12 >> F[C@@]12[SiH2][C@@H]1[C@@H]1CC=C12  278 ± 2  58 ± 2